Calculated reactions, lowest barriers found (gas phase, no zero-point energy; reactants and products apart; closed-shell steps only)

From C=C(C)CC(N)C(C)C
- C[C@@H]1CC(C)(C)C[C@H]1N: ΔE -16 ± 1 kcal/mol; Ea = 75 ± 2 kcal/mol
- C=C(C)CC=N.CCC: ΔE 19 ± 1 kcal/mol; Ea = 104 ± 1 kcal/mol
- C=C(C)C.CC(C)C=N: ΔE 17 ± 1 kcal/mol; Ea = 104 ± 1 kcal/mol
- C=C(C)/C=C\N.CCC: ΔE 18 ± 1 kcal/mol; Ea = 107 ± 1 kcal/mol

From CO/C(N=C(C)C)=C(/F)NS
- COC(=C=NS)N=C(C)C.F: ΔE 20 ± 1 kcal/mol; Ea = 60 ± 1 kcal/mol  (loss of hydrogen fluoride)
- C=O.CC(C)N=C=C(F)NS: ΔE 31 ± 1 kcal/mol; Ea = 63 ± 1 kcal/mol  (loss of formaldehyde)
- C=C(C)N=C=C(F)NS.CO: ΔE 36 ± 1 kcal/mol; Ea = 63 ± 1 kcal/mol  (loss of methanol)

From C[C@@H]1C(=N)[C@H](O)[C@@]2(O)O[C@@H]12
- C[C@@H]1C(=N)[C@H](O)C(=O)[C@H]1O: ΔE -16 ± 1 kcal/mol; Ea = 43 ± 1 kcal/mol
- C[C@@H]1C(=N)[C@H](O)[C@@H](O)C1=O: ΔE -18 ± 1 kcal/mol; Ea = 48 ± 1 kcal/mol
- C[C@H]1COC(=O)[C@@H](O)C1=N: ΔE -29 ± 1 kcal/mol; Ea = 73 ± 1 kcal/mol

From N#CSCCF.NC(Cl)B1BO1
- [NH2+]=C[B-]1(Cl)OBN=C1SCCF: ΔE -90 ± 1 kcal/mol; Ea = 5 ± 1 kcal/mol
- N#C[B-](Cl)(C=[NH2+])OBSCCF: ΔE -99 ± 1 kcal/mol; Ea = 22 ± 1 kcal/mol
- N=C(NC(Cl)B1BO1)SCCF: ΔE -15 ± 1 kcal/mol; Ea = 52 ± 1 kcal/mol  (addition)

From NC1=C(Br)CC=NC1=C1CC1
- Nc1c(Br)ccnc1C1CC1: ΔE -36 ± 1 kcal/mol; Ea = 60 ± 1 kcal/mol  ([1,5] hydrogen shift)
- C#N.C=C(Br)C(N)=C=C1CC1: ΔE 49 ± 1 kcal/mol; Ea = 73 ± 1 kcal/mol  (retro-[4+2] cycloaddition)
- NC1=C(C2=CC2)N=CCC1Br: ΔE 16 ± 1 kcal/mol; Ea = 80 ± 1 kcal/mol  ([1,5] hydrogen shift)

From CS/C(S)=C/Cl.O=C(Cl)P1CO1
- CS/C(=C/Cl)SC(=O)P1CO1.Cl: ΔE -6 ± 1 kcal/mol; Ea = 16 ± 1 kcal/mol
- CS/C(=C/Cl)SC(O)(Cl)P1CO1: ΔE -6 ± 1 kcal/mol; Ea = 39 ± 1 kcal/mol  (addition)